Ring opening, calculated (gas phase, electronic energies; closed-shell steps only; from a machine-learned potential)

(barrier, reaction energy; kcal/mol)
- CC1CC(Cl)=C1Cl → C=C(Cl)/C(Cl)=C/C: 35 ± 1, -6 ± 1
- BCCC1C(=C)C=C1C → BCC/C=C(\C)C=C=C: 46 ± 1, 10 ± 1
- CN1C[C@]1(O)C(=O)[C@H](O)S → C=[N+](C)/C(O)=C(\[O-])C(O)S: 43 ± 2, 6 ± 1
- COCC1=C(C)NC1(C)OC → COC/C(C(C)=N)=C(/C)OC: 23 ± 1, -12 ± 1
- C[C@H]1CS[C@@H](C#N)OCC1=N → CC(C/[S+]=C/C#N)C(=N)C[O-]: 72 ± 2, 66 ± 2
- CC1=C(NO)CC1 → C=C(C)C(=C)NO: 35 ± 1, -8 ± 1